Easiest reactions found, calculated (gas phase, electronic energies; products apart; machine-learned potential)

Reactant: C=C(Cl)[C@@H]1C[C@H](SC)S1
Product: C=C(Cl)C1C[CH-][S+](C)S1
Barrier: 1.91 ± 0.09 eV
Reaction energy: 1.17 ± 0.03 eV

Reactant: C=C(Cl)[C@@H]1C[C@H](SC)S1
Product: C=C(Cl)[C@@H]1C[C@H](C)SS1
Barrier: 3.11 ± 0.03 eV
Reaction energy: -0.82 ± 0.03 eV

Reactant: C=C(Cl)[C@@H]1C[C@H](SC)S1
Product: C=C=C1CC(SC)S1.Cl
Barrier: 3.25 ± 0.03 eV
Reaction energy: 1.26 ± 0.03 eV